Substituent effects on [R]CSSCCO, calculated (electronic energies, gas phase; closed-shell steps only; lowest routes found; ±2 kJ/mol)

R = 2-thienyl: OCCSSCc1cccs1 → OCC=S.SCc1cccs1

barrier, kJ/mol
OCCSSCc1cccs1 → OCC=S.SCc1cccs1: 308
OCCSSCCO → OCC=S.OCCS: 325
OCCSSCB(O)O → OB(O)CS.OCC=S: 303
OCCSSCF → FCS.OCC=S: 315
N#CCSSCCO → N#CCS.OCC=S: 321